Calculated reaction energies (gas phase, no zero-point energy; relative to separate molecules; ±4 kJ/mol)

From CC[C@]1(Cl)[C@H](C)CC=N[C@H]1O
  CC[C@@](Cl)(C=O)[C@H](C)CC=N   ΔE 55 kJ/mol

* * *

From C/C(O)=C(/O)S.OC1=C(Cl)SC1
  C[C@](O)(C(O)=S)[C@]1(O)CS[C@H]1Cl   ΔE -169 kJ/mol
  C[C@](O)(C(O)=S)[C@]1(Cl)SC[C@H]1O   ΔE -161 kJ/mol
  C[C@](O)(C(=O)S)[C@]1(O)CS[C@H]1Cl   ΔE -174 kJ/mol
  C[C@](O)(C(=O)S)[C@@]1(O)CS[C@@H]1Cl   ΔE -170 kJ/mol